Loss of hydrogen cyanide: 10 computed examples (gas phase, electronic energies; closed-shell steps only)

barrier in eV
- CC(C#N)C(CN)CN → C#N.CC=C(CN)CN: 3.95 ± 0.03
- CSC/C(=N\O)OC=N → C#N.CSCC(=O)NO: 1.16 ± 0.03
- C=NC1SCC=C1C=N → C#N.N=CC1=CSCC1: 2.07 ± 0.03
- C#CC(C)(OC)ON=C → C#CC(C)(O)OC.C#N: 2.55 ± 0.03
- CC[C@@H](C=N)C[C@H](C)O → C#N.CCCCC(C)O: 4.44 ± 0.03
- C=C(CCl)C(C)C=N → C#N.C=C(CC)CCl: 4.16 ± 0.03
- C=NC(C)(Br)/N=N/CC → C#N.CCN/N=C(\C)Br: 1.98 ± 0.03
- C=C(N)[C@@H]1OCC[C@@]1(F)C#N → C#N.C=C(N)C1=C(F)CCO1: 3.27 ± 0.09
- C=NN(CO)CNC → C#N.CNCNCO: 2.61 ± 0.02
- C=C(CCl)C(C)C=N → C#N.C/C=C(/C)CCl: 1.84 ± 0.02